Easiest reactions found, calculated (gas phase, no zero-point energy; relative to separate molecules; products apart, ions in contact; closed-shell steps only; from a machine-learned potential)

Start: NP/C(CF)=N\C(=O)O
  N=PC(CF)N=C(O)O   barrier 126 ± 3 kJ/mol, ΔE = +49 ± 3 kJ/mol
  NP1OC(O)=NC1CF   barrier 129 ± 3 kJ/mol, ΔE = -98 ± 3 kJ/mol
  N=C(CF)PN.O=C=O   barrier 149 ± 3 kJ/mol, ΔE = -31 ± 3 kJ/mol
  N/P=C(/CF)N=C(O)O   barrier 154 ± 3 kJ/mol, ΔE = +9 ± 3 kJ/mol
  O.O=c1nc(CF)[pH][nH]1   barrier 210 ± 3 kJ/mol, ΔE = +4 ± 3 kJ/mol
  [NH2+]=P(O)=C(CF)/N=C\[O-]   barrier 308 ± 3 kJ/mol, ΔE = -21 ± 3 kJ/mol
Start: CC(=C=O)N1OOC1=O.FC1CC(=S)O1
  C/C1=N\C(=O)OO[C@]2(C[C@H](F)O2)SC1=O   barrier 41 ± 5 kJ/mol, ΔE = -196 ± 4 kJ/mol
  C[C@H](C(=O)SC1=C[C@H](F)O1)N1OOC1=O   barrier 162 ± 4 kJ/mol, ΔE = -40 ± 4 kJ/mol
Start: C/[O+]=C/P(C)C
  CC1[O+](C)P1C   barrier 158 ± 2 kJ/mol, ΔE = +35 ± 2 kJ/mol
  C/C=[O+]/P(C)C   barrier 292 ± 9 kJ/mol, ΔE = -72 ± 2 kJ/mol
  C.CP(C)C#[O+]   barrier 295 ± 9 kJ/mol, ΔE = -5 ± 2 kJ/mol
  C[OH+]C#P(C)C   barrier 377 ± 2 kJ/mol, ΔE = +285 ± 2 kJ/mol
Start: C=C1NC2=NCN=C12
  C=C1NC2=C1NC=N2   barrier 183 ± 2 kJ/mol, ΔE = -15 ± 2 kJ/mol
  C=C([NH-])C1=NC[N+]#C1   barrier 198 ± 9 kJ/mol, ΔE = +147 ± 9 kJ/mol
  C[C@]12N[C@]13N=CN=C23   barrier 312 ± 2 kJ/mol, ΔE = +38 ± 2 kJ/mol
  CC1=C2N=CN=C2N1   barrier 312 ± 2 kJ/mol, ΔE = +38 ± 2 kJ/mol
Start: O=C1OOC2CN12
  C=NC=O.O=C=O   barrier 108 ± 9 kJ/mol, ΔE = -358 ± 2 kJ/mol
  O=CCN1OC1=O   barrier 125 ± 9 kJ/mol, ΔE = -90 ± 2 kJ/mol
Start: C=C1[C@H](C)CC=CO[C@]1(C)O
  C=C(C(C)=O)C(C)CCC=O   barrier 134 ± 2 kJ/mol, ΔE = -29 ± 2 kJ/mol
  C=C(C(C)=O)C(C)C/C=C\O   barrier 178 ± 2 kJ/mol, ΔE = -5 ± 2 kJ/mol
  C=C1OC=CCC(C)C1=C.O   barrier 305 ± 2 kJ/mol, ΔE = +83 ± 2 kJ/mol
Start: O[C@]1(S)ON2C[Si@H]21
  C=[N+]=[SiH-].O=C(O)S   barrier 83 ± 2 kJ/mol, ΔE = -238 ± 2 kJ/mol
  O[C@]12ON1C[Si@H]2S   barrier 85 ± 2 kJ/mol, ΔE = -157 ± 2 kJ/mol
  O=NC/[SiH]=C(/O)S   barrier 98 ± 2 kJ/mol, ΔE = +29 ± 2 kJ/mol
  OC12ONC[Si-]1[SH+]2   barrier 103 ± 2 kJ/mol, ΔE = -48 ± 2 kJ/mol
  O=C(S)[SiH]1CN1O   barrier 104 ± 2 kJ/mol, ΔE = -100 ± 2 kJ/mol
Start: NN[C@H]1CC=N[C@H]1N
  NN[C@H]1C=C[N-][C@H]1[NH3+]   barrier 202 ± 2 kJ/mol, ΔE = +175 ± 3 kJ/mol
  N[C@@H]1N[C@H]2C[C@@H]1NN2   barrier 236 ± 3 kJ/mol, ΔE = -4 ± 2 kJ/mol
  C=C/N=C(/N)CNN   barrier 361 ± 2 kJ/mol, ΔE = +41 ± 2 kJ/mol
  N=C/N=C\CCNN   barrier 419 ± 2 kJ/mol, ΔE = +70 ± 2 kJ/mol